Easiest reactions found, calculated (gas phase, no zero-point energy; products apart; closed-shell steps only; from a machine-learned potential)

# CCC1(Cl)NN=CN1O
→ CC[C-](Cl)/[NH+]=N\C=N\O: Ea = 42.2 ± 0.7 kcal/mol   ΔE 32.4 ± 0.6 kcal/mol  (ring opening)
→ CC[C@@]1(Cl)NN[C@H]2ON21: Ea = 80.3 ± 0.7 kcal/mol   ΔE 12.4 ± 0.6 kcal/mol

* * *

# CO[C@@H](N=O)[C@H](Cl)[C@@H](C)CBr
→ C=O.C[C@@H](CBr)[C@@H](Cl)/C=N/O: Ea = 48.3 ± 0.8 kcal/mol   ΔE -4.3 ± 0.8 kcal/mol  (loss of formaldehyde)
→ C/C(=C\Cl)CBr.CO/C=N\O: Ea = 51.3 ± 0.8 kcal/mol   ΔE 6.5 ± 0.8 kcal/mol
→ CO/C(=C\C(C)CBr)N=O.Cl: Ea = 57.3 ± 0.8 kcal/mol   ΔE 14.0 ± 0.8 kcal/mol  (loss of hydrogen chloride)
→ CO/C(=N/O)[C@H](Cl)[C@@H](C)CBr: Ea = 66.4 ± 0.8 kcal/mol   ΔE -21.7 ± 0.8 kcal/mol  ([1,3] hydrogen shift)

* * *

# CC1=CC(O)(C(C)C)N1
→ CC(=N)/C=C(\O)C(C)C: Ea = 29.4 ± 0.6 kcal/mol   ΔE -28.5 ± 0.6 kcal/mol  (ring opening)
→ CC(=N)/C=C(/O)C(C)C: Ea = 32.7 ± 0.6 kcal/mol   ΔE -14.6 ± 0.6 kcal/mol  (ring opening)
→ CC(=N)CC(=O)C(C)C: Ea = 49.8 ± 0.7 kcal/mol   ΔE -24.9 ± 0.6 kcal/mol
→ CC1=CC(C(C)C)=N1.O: Ea = 65.7 ± 0.6 kcal/mol   ΔE 39.5 ± 0.7 kcal/mol  (loss of water)
→ CC(C)[C@@]1(O)[C@H]2[C@H](C)N21: Ea = 82.5 ± 2.1 kcal/mol   ΔE 16.9 ± 0.6 kcal/mol

* * *

# CCC(C)(O)CNC(C)C
→ C=C(CC)CNC(C)C.O: Ea = 72.7 ± 0.7 kcal/mol   ΔE 18.3 ± 0.7 kcal/mol  (loss of water)
→ C.CCC(=O)CNC(C)C: Ea = 87.6 ± 0.7 kcal/mol   ΔE 10.8 ± 0.7 kcal/mol  (loss of methane)
→ C.C/C=N/CC(C)(O)CC: Ea = 88.9 ± 2.1 kcal/mol   ΔE 12.8 ± 0.7 kcal/mol  (loss of methane)

* * *

# OCC#CC#CC1=CC1
→ CC#CC#CC#CCO: Ea = 49.8 ± 0.4 kcal/mol   ΔE -25.2 ± 0.4 kcal/mol
→ OCC#CC=C=C1C=C1: Ea = 84.1 ± 0.4 kcal/mol   ΔE 11.6 ± 0.4 kcal/mol  ([1,5] hydrogen shift)
→ C1=C=C(C2=CC2)OCC=1: Ea = 119.9 ± 0.4 kcal/mol   ΔE 29.4 ± 0.4 kcal/mol

* * *

# CCSCC(=O)F
→ C=C(O)F.CC=S: Ea = 56.2 ± 0.5 kcal/mol   ΔE 42.6 ± 0.5 kcal/mol
→ CCSC=C=O.F: Ea = 58.6 ± 0.5 kcal/mol   ΔE 28.5 ± 0.5 kcal/mol  (loss of hydrogen fluoride)
→ C=C.O=C(F)CS: Ea = 75.7 ± 0.5 kcal/mol   ΔE 26.9 ± 0.5 kcal/mol  (loss of ethylene)
→ CCS/C=C(/O)F: Ea = 76.1 ± 0.5 kcal/mol   ΔE 22.7 ± 0.5 kcal/mol  ([1,3] hydrogen shift)
→ CCS/C=C(\O)F: Ea = 78.0 ± 0.5 kcal/mol   ΔE 17.5 ± 0.5 kcal/mol  ([1,3] hydrogen shift)
→ OC1(F)CCSC1: Ea = 82.6 ± 0.5 kcal/mol   ΔE -1.2 ± 0.5 kcal/mol

* * *

# [SiH3]/N=C/N=C=C1CC[SiH2]1
→ [SiH3]N1/C=N\C#CCC[SiH2]1: Ea = 11.7 ± 0.6 kcal/mol   ΔE -23.3 ± 0.6 kcal/mol  ([1,5] shift of a group)
→ [SiH3]CCC#CN=C=N[SiH3]: Ea = 44.2 ± 0.6 kcal/mol   ΔE 4.7 ± 0.6 kcal/mol

* * *

# N/C(O)=C1/CCO1
→ [NH3+]/C([O-])=C1/CCO1: Ea = 40.8 ± 0.5 kcal/mol   ΔE 23.8 ± 0.5 kcal/mol  ([1,3] hydrogen shift)
→ NC(=O)C1CCO1: Ea = 44.7 ± 0.5 kcal/mol   ΔE -27.4 ± 0.5 kcal/mol  ([1,3] hydrogen shift)
→ N=C(O)[C-]1CC[OH+]1: Ea = 63.0 ± 0.5 kcal/mol   ΔE 52.2 ± 0.5 kcal/mol  ([1,4] hydrogen shift)
→ C=C=C(N)O.C=O: Ea = 73.7 ± 0.6 kcal/mol   ΔE 25.8 ± 0.6 kcal/mol  (retro-[2+2] cycloaddition)
→ C=C/C(O)=C(/N)O: Ea = 95.2 ± 0.5 kcal/mol   ΔE -16.9 ± 0.5 kcal/mol